Computed reactions and their energies (gas phase, electronic energies; reactants and products apart; ±0.7 kcal/mol)

From C[C@@H]1O[C@@]2(F)NS[C@@H]1[SiH2]2
* C[C@H](O)[C@H]1[SiH2]C(F)=NS1, reaction energy -12.3 kcal/mol
* C[C@@H]1O[C@@]2(F)[NH2+]S[C@@H]1[SiH-]2, reaction energy +37.0 kcal/mol
* C=C[C@H]1[SiH2][C@](O)(F)NS1, reaction energy -4.2 kcal/mol
* C[C@H](O)[C@H]1[SiH]=C(F)NS1, reaction energy +23.6 kcal/mol
* C[C@H]1C[Si@@H]2SN[C@]2(F)O1, reaction energy -18.4 kcal/mol

---

From C[SiH2]C12CC=C1OCS2
* C=CC1=C([SiH2]C)SCO1, reaction energy -24.0 kcal/mol
* C[SiH2]C1=C2OCSC2C1, reaction energy -2.2 kcal/mol

---

From C[C@@H](F)O[C@@H](CF)[C@H](F)S
* C[C@@H](F)O[C@H](C=S)CF.F, reaction energy +12.4 kcal/mol
* CC(F)O/C(=C\S)CF.F, reaction energy +8.7 kcal/mol
* C=CF.O[C@@H](CF)[C@H](F)S, reaction energy +23.9 kcal/mol
* CC(O)F.F/C=C\C(F)S, reaction energy +15.2 kcal/mol
* CC(O)F.F/C=C/C(F)S, reaction energy +14.8 kcal/mol
* CC=O.FC[C@H](F)[C@H](F)S, reaction energy +14.5 kcal/mol

---

From C=C(F)/C=N/C.CC(F)C=C=N
* CN/C=C(/F)CC(C)(F)C=C=N, reaction energy -20.5 kcal/mol
* CN=C=C(F)C[C@@H](C=N)[C@@H](C)F, reaction energy -13.4 kcal/mol

---

From CC1=COC(C)N1
* C/C=[NH+]\C(C)=C/[O-], reaction energy +13.6 kcal/mol
* C/C=N\C(C)C=O, reaction energy +3.0 kcal/mol
* C=COCC(C)=N, reaction energy +12.6 kcal/mol

---

From C=NC#COC1=CN1C
* C=NC#CO[C]/C=N\C, reaction energy -7.4 kcal/mol